Computed reactions and their energies (gas phase, no zero-point energy; products apart; ±0.5 kcal/mol)

O=Cc1cc[n:2][nH:1]1>>O=Cc1cc[nH:2][n:1]1
broken N1–H3; formed N2–H3
energy change 0.3 kcal/mol

O=C[c:1]1ccn[nH:2]1>>O=C[CH:1]1C=CN=[N:2]1
broken N2–H3; formed C1–H3
energy change 34.3 kcal/mol

O=[CH:2][c:1]1ccn[nH]1>>[O+]#[C-:2].c1c[cH:1][nH]n1
broken C1–C2, C2–H3; formed C1–H3
energy change 4.4 kcal/mol

O=Cc1c[cH:3][n:2][nH:1]1>>O=CC(C=[C:3]=[NH:2])=[NH:1]
broken N1–N2, C3–H4; formed N2–H4
energy change 27.6 kcal/mol